Lowest calculated barriers found (gas phase, no zero-point energy; products apart)

# C/C=N/O/C(SC)=C(/C)CCl
* CC#N.CSC(=O)C(C)CCl, barrier 62 ± 3 kJ/mol   energy change -213 ± 3 kJ/mol
# CC/C(C)=C(\F)C=N
* C=C(CC)/C(F)=C\N, barrier 139 ± 2 kJ/mol   energy change +24 ± 2 kJ/mol  ([1,5] hydrogen shift)
* CCC1(C)NC=C1F, barrier 242 ± 2 kJ/mol   energy change +88 ± 2 kJ/mol  (ring closure (ring of 4))
* CCC(C)=C=C=N.F, barrier 374 ± 2 kJ/mol   energy change +129 ± 2 kJ/mol  (loss of hydrogen fluoride)
* C/C=C(C)\C(F)=C\N, barrier 379 ± 2 kJ/mol   energy change +6 ± 2 kJ/mol  ([1,5] hydrogen shift)
* C#N.CC/C(C)=C\F, barrier 449 ± 2 kJ/mol   energy change +53 ± 2 kJ/mol  (loss of hydrogen cyanide)
* CCc1c[nH]cc1F.[H][H], barrier 482 ± 9 kJ/mol   energy change +44 ± 2 kJ/mol  (loss of hydrogen)
* C/C=C1\CNC=C1F.[H][H], barrier 491 ± 9 kJ/mol   energy change +127 ± 2 kJ/mol  (loss of hydrogen)
# CCS/C(F)=C(/O)NC
* CCS/C(F)=C(/[O-])[NH2+]C, barrier 164 ± 3 kJ/mol   energy change +68 ± 3 kJ/mol  ([1,3] hydrogen shift)
* C/N=C(\O)C(F)=S.CC, barrier 216 ± 9 kJ/mol   energy change +51 ± 3 kJ/mol  (loss of ethane)
* CCSC(F)=C=NC.O, barrier 279 ± 3 kJ/mol   energy change +120 ± 3 kJ/mol  (loss of water)
# C=N[C@@]1(C=O)O[C@H]2CN21
* C=N/C(C=O)=N\CC=O, barrier 83 ± 3 kJ/mol   energy change -159 ± 3 kJ/mol